Isomers by computed energy, kJ/mol (gas phase, no zero-point energy; best shapes found; from a machine-learned potential, ±3 kJ/mol)

| isomer | energy |
|---|---|
| CCC#C/C(C)=N\C | 0 |
| C=C(C#CCC)NC | 21 |
| CC=C=C=C(C)NC | 47 |
| CNC(C)=C=C1CC1 | 105 |

| isomer | energy |
|---|---|
| CC(=O)/N=C/c1cccs1 | 0 |
| C=C(O)/N=C/c1cccs1 | 65 |
| C=C([O-])/[NH+]=C/c1cccs1 | 129 |
| CC(=O)N=C=C1CC=CS1 | 148 |
| CC(=O)/N=C/C#CCC=S | 242 |